Computed reactant, transition state and product (gas phase, no zero-point energy; ±0.03 eV)

CP1C2CN21 → C=C/N=P/C

Reactant (Å):
C -1.482 0.358 -0.615
P 0.025 -0.512 -1.205
C 0.874 -1.110 0.245
C 1.052 0.134 1.005
N 1.450 0.160 -0.416
H -1.588 1.284 -1.181
H -1.525 0.577 0.448
H -2.327 -0.281 -0.869
H 1.503 -1.982 0.326
H 0.190 0.707 1.317
H 1.900 0.198 1.676

Transition state (Å), 1.21 eV above it:
C -1.431 0.593 -0.747
P 0.021 -0.428 -1.238
C 1.066 -0.957 0.164
C 0.879 -0.361 1.417
N 1.401 0.297 -0.627
H -1.631 1.268 -1.581
H -1.246 1.187 0.142
H -2.307 -0.039 -0.605
H 1.635 -1.865 0.024
H 0.201 0.470 1.512
H 1.485 -0.630 2.272

Product (Å), at -0.97 eV:
C -1.623 0.868 -1.552
P -0.485 -0.507 -1.177
C 1.058 -0.898 0.830
C 1.597 -0.573 2.012
N 0.126 -0.062 0.219
H -1.408 1.255 -2.549
H -1.522 1.658 -0.812
H -2.647 0.493 -1.560
H 1.344 -1.824 0.333
H 1.314 0.344 2.507
H 2.318 -1.224 2.482

Bond lengths, start to saddle to product (Å; atoms in order): P2–C3 1.78, 1.83, 2.56; C4–N5 1.48, 2.21, 2.38


C=C1SCPSCC1NC → C=PSCC(NC)C(C)=S

Reactant (Å):
C -0.376 -1.995 0.200
C -0.531 -0.731 0.603
S -2.034 -0.184 1.365
C -3.163 -0.129 -0.044
P -2.624 0.660 -1.636
S -1.122 2.034 -1.148
C 0.389 1.054 -0.896
C 0.540 0.324 0.442
N 1.864 -0.290 0.475
C 2.936 0.660 0.736
H -1.159 -2.724 0.350
H 0.536 -2.307 -0.293
H -4.024 0.430 0.324
H -3.508 -1.132 -0.306
H -1.760 -0.376 -2.054
H 0.482 0.333 -1.707
H 1.187 1.789 -1.002
H 0.410 1.059 1.247
H 1.861 -0.993 1.203
H 3.853 0.111 0.942
H 2.727 1.324 1.585
H 3.118 1.279 -0.140

Transition state (Å), 1.36 eV above it:
C -0.576 -1.729 -0.525
C -0.544 -0.796 0.568
S -1.955 -0.542 1.417
C -3.272 0.087 -0.170
P -2.546 0.260 -1.746
S -1.150 1.797 -1.291
C 0.430 0.984 -0.839
C 0.515 0.278 0.521
N 1.838 -0.327 0.649
C 2.894 0.644 0.915
H -1.162 -2.624 -0.342
H 0.379 -1.924 -1.002
H -3.412 1.019 0.365
H -4.109 -0.603 -0.113
H -1.231 -1.147 -1.326
H 0.725 0.295 -1.629
H 1.118 1.827 -0.854
H 0.305 1.008 1.312
H 1.802 -0.993 1.411
H 3.808 0.112 1.167
H 2.650 1.332 1.734
H 3.094 1.234 0.023

Product (Å), at 0.44 eV:
C -0.201 -2.176 -0.076
C -0.267 -1.051 0.913
S -1.233 -1.086 2.214
C -4.149 1.037 -1.171
P -2.654 0.352 -1.371
S -1.376 1.755 -0.500
C 0.209 0.878 -0.643
C 0.622 0.145 0.640
N 2.004 -0.317 0.496
C 2.985 0.754 0.647
H -0.740 -3.041 0.295
H 0.836 -2.431 -0.296
H -4.354 1.975 -0.674
H -4.996 0.495 -1.573
H -0.656 -1.860 -1.017
H 0.186 0.196 -1.492
H 0.943 1.650 -0.863
H 0.506 0.842 1.479
H 2.178 -1.007 1.216
H 3.978 0.314 0.705
H 2.820 1.367 1.540
H 2.968 1.407 -0.223

Changing bonds at start, saddle and product (Å; atoms numbered as listed): S3–C4 1.81, 2.16, 4.95; P5–H15 1.41, 1.97, 3.00; C1–H15 3.10, 1.19, 1.09


C=C1NC(S)=C(N)C1(O)O → C=C1[NH2+]C([S-])=C(N)C1(O)O ([1,3] hydrogen shift)

Reactant (Å):
C 1.117 1.119 2.028
C 0.356 0.544 1.099
N -1.042 0.370 1.133
C -1.442 -0.098 -0.147
S -3.129 -0.232 -0.568
C -0.398 -0.394 -0.931
N -0.327 -0.910 -2.223
C 0.870 -0.044 -0.208
O 1.653 0.919 -0.860
O 1.593 -1.244 -0.046
H 2.176 1.236 1.854
H 0.701 1.504 2.946
H -1.572 1.144 1.502
H -3.449 -1.133 0.372
H 0.276 -1.722 -2.259
H -1.239 -1.145 -2.587
H 1.738 0.638 -1.777
H 2.343 -1.052 0.527

Transition state (Å), 1.66 eV above it:
C 0.741 0.300 2.313
C 0.182 0.337 1.114
N -1.224 0.578 0.860
C -1.509 -0.060 -0.438
S -3.197 -0.396 -0.357
C -0.369 -0.381 -1.057
N -0.150 -0.965 -2.301
C 0.817 0.054 -0.239
O 1.424 1.242 -0.700
O 1.765 -0.980 -0.224
H 1.790 0.064 2.413
H 0.167 0.490 3.208
H -1.437 1.573 0.815
H -2.388 0.025 1.117
H 0.553 -1.689 -2.253
H -1.001 -1.317 -2.716
H 1.444 1.192 -1.662
H 2.616 -0.573 -0.038

Product (Å), at 0.72 eV:
C 0.754 0.341 2.325
C 0.197 0.319 1.127
N -1.240 0.494 0.906
C -1.567 -0.198 -0.409
S -3.190 -0.314 -0.809
C -0.378 -0.487 -0.980
N -0.187 -0.924 -2.293
C 0.803 0.006 -0.221
O 1.340 1.197 -0.767
O 1.820 -0.960 -0.147
H 1.809 0.136 2.422
H 0.185 0.546 3.219
H -1.518 1.472 0.817
H -1.823 0.079 1.633
H 0.422 -1.729 -2.341
H -1.078 -1.131 -2.727
H 1.225 1.126 -1.723
H 2.650 -0.478 -0.180

Bond lengths, start to saddle to product (Å; atoms in order): S5–H14 1.34, 1.73, 2.83; N3–H14 2.94, 1.32, 1.02